[1,3] shift of a group: 6 computed examples (electronic energies, gas phase; closed-shell steps only; machine-learned potential)

(barrier; kcal/mol)
- CCC#CCCCN → C=C=C(C)CCCN: 84.1 ± 2.1
- CC1=C2OC[C@H]1O[C@@H]2O → C[C@@]12O[C@@H]1CO/C2=C/O: 9.5 ± 2.0
- C/C(O)=C(\CBr)NO → C=C(NO)C(C)(O)Br: 28.9 ± 0.6
- CCC(=C=O)C(F)(F)F → CCC(C(=O)F)=C(F)F: 50.0 ± 0.6
- CC(=C=O)CCl → C=C(C)C(=O)Cl: 34.7 ± 0.4
- ClCC1=C(Cl)NCC1 → C=C1CCNC1(Cl)Cl: 27.6 ± 0.6